Calculated reaction path (gas phase, electronic energies; ±0.3 kcal/mol)

S=C=CN1CO1 → O=C/N=C\C=S

Start (Å)
S 2.890 -0.215 0.118
C 1.458 -0.517 -0.405
C 0.244 -0.737 -0.870
N -0.841 0.155 -0.631
C -0.812 0.813 0.636
O -1.633 -0.314 0.587
H 0.041 -1.568 -1.527
H -1.317 1.772 0.671
H 0.077 0.719 1.252

Saddle point (Å), 12.2 kcal/mol above the start
S 2.569 -0.924 0.509
C 1.336 -0.443 -0.272
C 0.174 -0.515 -1.059
N -0.952 0.021 -0.704
C -0.844 0.699 0.590
O -1.252 -0.242 1.440
H 0.251 -1.064 -1.991
H -1.426 1.627 0.571
H 0.250 0.949 0.749

Product (Å), -64.0 kcal/mol from the start
S 2.781 -0.808 -0.282
C 1.308 -0.225 0.037
C 0.159 -0.499 -0.839
N -1.032 -0.090 -0.643
C -1.401 0.630 0.498
O -1.471 0.159 1.605
H 0.364 -1.095 -1.723
H -1.719 1.655 0.262
H 1.119 0.384 0.916

Bond lengths, start to saddle to product (Å; atoms in order): N4–O6 1.53, 2.18, 2.30; C5–H9 1.09, 1.13, 2.57; C2–H9 2.49, 2.04, 1.09


C=C(O)CC=C=O → O=C1C[C@@]2(O)C[C@@H]12

Start (Å)
C -1.288 0.916 -1.289
C -0.809 0.433 -0.145
O -0.855 1.189 0.993
C -0.228 -0.940 0.011
C 1.161 -0.927 0.618
C 2.018 0.053 0.415
O 2.765 0.928 0.263
H -1.270 0.305 -2.177
H -1.709 1.908 -1.338
H -0.300 0.770 1.657
H -0.873 -1.518 0.677
H -0.234 -1.439 -0.957
H 1.541 -1.773 1.169

Saddle point (Å), 24.9 kcal/mol above the start
C -0.217 0.955 -0.973
C -0.841 0.274 0.085
O -1.461 0.934 1.045
C -0.412 -1.140 0.224
C 1.064 -0.791 0.262
C 1.336 0.411 -0.355
O 2.268 1.157 -0.546
H -0.260 0.479 -1.944
H -0.272 2.034 -0.978
H -1.602 0.353 1.801
H -0.767 -1.586 1.156
H -0.736 -1.772 -0.608
H 1.819 -1.405 0.730

Product (Å), 9.2 kcal/mol from the start
C -0.115 0.970 -0.921
C -0.562 0.183 0.300
O -1.431 0.754 1.201
C -0.343 -1.256 0.103
C 0.867 -0.399 0.506
C 1.295 0.391 -0.680
O 2.361 0.630 -1.177
H -0.611 0.760 -1.866
H -0.094 2.042 -0.730
H -1.821 0.066 1.742
H -0.672 -1.895 0.912
H -0.393 -1.710 -0.879
H 1.439 -0.632 1.389

Changing bonds at start, saddle and product (Å; atoms numbered as listed): C1–C6 3.82, 1.76, 1.54; C2–C5 2.51, 2.19, 1.56